Calculated reaction energies (electronic energies, gas phase; reactants and products apart; ±0.8 kcal/mol)

O=CO.OB(O)c1ccc[nH]1
  O=CO[B-](O)(O)C1=[NH+]C=CC1   ΔE 6.2 kcal/mol
  O=COC1C=C(B(O)O)NC1   ΔE 13.7 kcal/mol
  O.O=COB(O)c1ccc[nH]1   ΔE 3.8 kcal/mol
  OB(O)C1=NC=CC1C(O)O   ΔE 17.6 kcal/mol
  OB(O)C1=CC(C(O)O)C=N1   ΔE 19.8 kcal/mol

---

CN(C)c1ccc[nH]1.O=CO
  CN(C)C1=CCC=N1.O=CO   ΔE 9.7 kcal/mol
  CN(C)[C@]12C=C[C@H](N1)[C@@H](O)O2   ΔE 21.8 kcal/mol
  CN(C)C1=NC=CC1C(O)O   ΔE 3.9 kcal/mol
  CN(C)C1=CC(C(O)O)C=N1   ΔE 8.4 kcal/mol
  CN(C)c1cccn1C(O)O   ΔE -2.8 kcal/mol